Substituent effects on [R]C=CC=O with hydrogen sulfide (addition), calculated (gas phase, electronic energies; relative to separate molecules; lowest routes found)

R = dimethylphosphino: CP(C)/C=C/C=O.S → CP(C)C(S)CC=O

barrier, reaction energy (kJ/mol)
R = dimethylphosphino, 199 ± 2, -72 ± 2
R = tert-butyl, 199 ± 3, -64 ± 3
R = carboxymethyl, 216 ± 3, -71 ± 3
R = cyclopropyl, 199 ± 2, -66 ± 2
R = hydroxymethyl, 194 ± 2, -79 ± 2
R = 2-thienyl, 198 ± 9, -54 ± 3
R = cyclobutyl, 194 ± 3, -70 ± 3
R = trimethylsilyl, 196 ± 3, -78 ± 3